Calculated start, saddle point and product (gas phase, electronic energies; machine-learned potential, ±2 kJ/mol)

CC(=[SH+])C[N+](=O)[O-] → CC(=S)C[N+](=O)O ([1,5] hydrogen shift)

Start (Å)
C -0.252 -0.319 0.764
C 0.317 0.106 -0.554
C 1.792 0.271 -0.572
S -0.516 0.361 -1.941
H -0.148 -1.406 0.836
H 0.307 0.140 1.576
H 2.182 0.414 -1.574
H 2.260 -0.599 -0.108
H 2.046 1.135 0.047
H -1.740 0.069 -1.403
O -1.962 0.402 2.121
N -1.698 -0.023 1.026
O -2.507 -0.277 0.132

Saddle point (Å), 9 kJ/mol above the start
C -0.229 -0.201 0.751
C 0.347 0.113 -0.602
C 1.832 0.197 -0.608
S -0.546 0.313 -1.949
H -0.024 -1.247 0.995
H 0.223 0.418 1.525
H 2.217 0.295 -1.617
H 2.260 -0.686 -0.132
H 2.140 1.063 -0.017
H -1.826 0.088 -1.033
O -2.097 0.014 2.089
N -1.712 -0.051 0.968
O -2.504 -0.042 -0.021

Product (Å), +8 kJ/mol from the start
C -0.218 -0.202 0.731
C 0.358 0.119 -0.624
C 1.847 0.202 -0.597
S -0.518 0.315 -1.978
H -0.031 -1.252 0.971
H 0.227 0.409 1.515
H 2.246 0.295 -1.601
H 2.269 -0.681 -0.113
H 2.149 1.070 -0.006
H -1.925 0.057 -0.938
O -2.101 0.025 2.066
N -1.702 -0.043 0.957
O -2.522 -0.036 -0.033

Changing bonds at start, saddle and product (Å; atoms numbered as listed): S4–H10 1.37, 1.59, 1.77; H10–O13 1.75, 1.23, 1.09


CC1=C(N)[C@H](F)CC[C@@H]1O → CC1=C(N)C=CCC1O.F (loss of hydrogen fluoride)

Start (Å)
C -0.382 -1.546 -1.704
C -0.058 -0.573 -0.604
C -0.858 -0.465 0.470
N -2.027 -1.221 0.632
C -0.525 0.387 1.654
F -1.422 1.475 1.684
C 0.890 0.909 1.634
C 1.258 1.391 0.243
C 1.201 0.243 -0.749
O 1.348 0.721 -2.084
H -1.231 -1.213 -2.306
H 0.463 -1.655 -2.379
H -0.634 -2.528 -1.295
H -2.445 -1.522 -0.234
H -2.713 -0.756 1.208
H -0.724 -0.175 2.569
H 1.557 0.100 1.941
H 0.977 1.705 2.373
H 0.545 2.157 -0.073
H 2.251 1.839 0.226
H 2.072 -0.406 -0.608
H 0.606 1.306 -2.261

Saddle point (Å), 238 kJ/mol above the start
C -0.616 -1.305 -1.866
C -0.072 -0.593 -0.666
C -0.778 -0.561 0.490
N -2.038 -1.122 0.690
C -0.119 -0.072 1.673
F -1.481 1.407 2.149
C 0.897 0.893 1.596
C 1.384 1.242 0.203
C 1.307 0.045 -0.732
O 1.644 0.421 -2.057
H -1.498 -0.789 -2.258
H 0.123 -1.347 -2.660
H -0.922 -2.320 -1.609
H -2.546 -1.290 -0.164
H -2.576 -0.540 1.319
H -0.376 -0.528 2.619
H 1.599 0.934 2.420
H -0.111 1.564 1.938
H 0.756 2.031 -0.224
H 2.404 1.617 0.233
H 2.065 -0.698 -0.463
H 1.106 1.181 -2.294

Product (Å), +37 kJ/mol from the start
C -0.642 -1.319 -1.854
C -0.066 -0.615 -0.659
C -0.669 -0.680 0.546
N -1.863 -1.378 0.766
C -0.027 -0.129 1.740
F -1.512 2.557 1.515
C 1.023 0.699 1.638
C 1.531 1.093 0.281
C 1.307 0.012 -0.768
O 1.556 0.542 -2.064
H -1.563 -0.844 -2.201
H 0.062 -1.306 -2.682
H -0.879 -2.359 -1.618
H -2.416 -1.515 -0.064
H -2.425 -0.993 1.507
H -0.420 -0.414 2.709
H 1.484 1.118 2.523
H -0.890 1.878 1.629
H 0.992 1.993 -0.043
H 2.587 1.357 0.313
H 2.065 -0.770 -0.657
H 0.918 1.243 -2.218

Changing bonds at start, saddle and product (Å; atoms numbered as listed): C5–F6 1.41, 2.07, 3.08; C7–H18 1.09, 1.26, 2.25; F6–H18 2.51, 1.39, 0.93


C[C@@H](F)[Si@@H](N)ON → CC[Si](N)(F)ON

Start (Å)
C -2.142 -0.764 0.314
C -0.987 -0.906 -0.649
F -1.280 -0.154 -1.815
Si 0.680 -0.294 -0.016
N 1.677 -0.108 -1.371
O 0.280 1.084 0.824
N 1.542 1.622 1.300
H -1.961 -1.381 1.196
H -3.072 -1.092 -0.151
H -2.247 0.269 0.638
H -0.900 -1.944 -0.983
H 1.315 -1.237 0.919
H 1.299 0.252 -2.231
H 2.666 0.048 -1.292
H 1.369 1.787 2.287
H 1.589 2.538 0.868

Saddle point (Å), 176 kJ/mol above the start
C -2.044 -1.037 0.607
C -0.915 -1.183 -0.302
F -0.677 0.497 -1.686
Si 0.487 0.050 -0.504
N 1.717 -0.181 -1.652
O 0.179 1.460 0.343
N 1.231 1.790 1.275
H -1.774 -1.707 1.440
H -2.978 -1.426 0.206
H -2.142 -0.028 0.998
H -0.918 -2.102 -0.890
H 1.208 -0.714 0.629
H 1.659 0.194 -2.583
H 2.657 -0.381 -1.361
H 0.794 1.700 2.187
H 1.344 2.788 1.131

Product (Å), -256 kJ/mol from the start
C -1.588 -1.059 0.967
C -0.328 -1.221 0.111
F -1.045 0.468 -2.045
Si 0.058 0.256 -0.924
N 1.530 0.068 -1.738
O -0.115 1.658 -0.055
N 0.918 1.564 0.961
H -1.783 -1.951 1.561
H -2.464 -0.875 0.345
H -1.494 -0.215 1.649
H -0.430 -2.079 -0.558
H 0.535 -1.433 0.747
H 1.751 0.626 -2.544
H 2.360 -0.216 -1.247
H 0.422 1.756 1.824
H 1.502 2.376 0.786

Changing bonds at start, saddle and product (Å; atoms numbered as listed): C2–F3 1.42, 2.19, 2.83; Si4–H12 1.47, 1.54, 2.42; C2–H12 2.80, 2.36, 1.09; F3–Si4 2.66, 1.72, 1.59